Ring closure (ring of 4), calculated (electronic energies, gas phase; closed-shell steps only; machine-learned potential)

barrier, reaction energy in kcal/mol
C=C(C)C(=C)C(N)OC → COC(N)C1=C(C)CC1: 47 ± 1, 7 ± 1
N#CC/C(C=O)=C/O → N#CCC1=COC1O: 56 ± 1, 30 ± 1
C#C/C(N)=C(\C)Cl → C/C(Cl)=C1\[C-]=C[NH2+]1: 64 ± 1, 62 ± 1
C=C(C(=S)C(C)=O)N(C)C → CC(=O)C1=C(N(C)C)CS1: 26 ± 2, -6 ± 1
OC1=CC=C=NC1 → OC12C=CC1=NC2: 53 ± 1, 31 ± 1
C#C/C=C(\O)C=C → C#CC1CC=C1O: 47 ± 1, 17 ± 1